Isomers, calculated energies in kcal/mol (electronic energies, gas phase; best shapes found; from a machine-learned potential)

N#CCC(Cl)CO < N#CC(CO)CCl < N#CC(Cl)CCO < N=C1OCC1CCl
0.0, 1.6 ± 0.5, 4.7 ± 0.5, 14.3 ± 0.5

C=C(O)C(C)(F)N=N < CC1(F)C(=O)CN1N < C=C([O-])C(C)(F)N=[NH2+] < C/C(F)=C(/[O-])CN=[NH2+]
0.0, 1.2 ± 0.6, 35.4 ± 2.1, 44.1 ± 2.1

COCCC1CCOC1=N < COCCC(C#N)CCO < CO[C@@H]1C[C@H](CCO)[C]N1 < COCCC1(CCO)C=N1
0.0, 4.5 ± 0.7, 38.0 ± 0.7, 46.9 ± 0.7

SC1C=N[SiH2]C1 < CC(C#N)S[SiH3] < N#CC(S)C[SiH3] < N=C1SC1C[SiH3] < [SiH3]/N=C1\CC1S < [SiH3]CC1N=C1S
0.0, 0.5 ± 0.4, 16.5 ± 0.4, 32.1 ± 0.4, 42.1 ± 0.4, 49.3 ± 0.4